Calculated reactions, lowest barriers found (electronic energies, gas phase; products in contact; machine-learned potential)

{"reactant": "CC([NH3+])Br", "reactions_kcal_mol": [{"product": "Br.CC=[NH2+]", "reaction_energy": 4.4, "barrier": 44.0, "error": 0.3, "type": "loss of hydrogen bromide"}, {"product": "C=CBr.[NH4+]", "reaction_energy": 13.2, "barrier": 47.5, "error": 0.3}, {"product": "C[CH+]Br.N", "reaction_energy": 44.9, "barrier": 49.7, "error": 0.3, "type": "dissociation"}, {"product": "CC(=[NH2+])Br.[H][H]", "reaction_energy": 26.1, "barrier": 83.8, "error": 0.3, "type": "loss of hydrogen"}, {"product": "[CH3+].[NH3+][CH-]Br", "reaction_energy": 96.0, "barrier": 97.2, "error": 2.0, "type": "dissociation"}]}